Calculated barriers for different R in [R]CCl with acetic acid (addition) (gas phase, no zero-point energy; relative to separate molecules; closed-shell steps only; lowest routes found; from a machine-learned potential, ±0.6 kcal/mol)

R = hydroxymethyl: CC(=O)O.OCCCl → CC(O)(O)C(Cl)CO

| R | barrier relative to R = H (kcal/mol) | reaction energy (kcal/mol) |
|---|---|---|
| methylthio | -5.4 | +1.5 |
| hydroxymethyl | -1.6 | +0.5 |
| bromo | -7.4 | +0.7 |
| methylsulfonyl | -8.9 | +2.8 |
| H | 0.0 | +0.3 |
| cyanomethyl | -0.6 | +0.5 |
(R = H: 79.1 kcal/mol)